Calculated relative energies of isomers, kJ/mol (gas phase, no zero-point energy; best shapes found)

isomer,energy
COP(=O)(OC)[C@H]1C[C@H](C)CO1,0
C=C(C)CC(O)P(=O)(OC)OC,38 ± 4
CO[PH]1(OC)OC2(C)COC1C2,190 ± 4
COP1(O)(OC)C2CC(C)C1O2,215 ± 4
COP(O)(OC)=C1CC(C)CO1,215 ± 4
COP1(O)(OC)C2CC1(C)CO2,223 ± 4

isomer,energy
CCC(C)C(=O)Br,0
CC(=O)CC(C)Br,14 ± 2
CCC(Br)C(C)=O,23 ± 2
C=C(O)C(Br)CC,69 ± 2
CC/C(Br)=C(/C)O,72 ± 2

isomer,energy
O=C(O)C(Br)CCc1ccco1,0
OC1(O)[C@H]2C=COC2=CC[C@H]1Br,74 ± 4
OC1=C(Br)CCC2(CC=CO2)O1,90 ± 4

isomer,energy
NC(=O)C(N)=S,0
N=C(S)C(N)=O,50 ± 2
N=C(O)C(N)=S,66 ± 2
NC(=[NH2+])C(=O)[S-],71 ± 2

isomer,energy
O=S1CCN/C1=C\F,0
F/C=C1\NCCSO1,7 ± 2
C=CN/C(=C\F)OS,81 ± 2
[O-]/C(=C/F)[NH2+]CC=S,87 ± 2

isomer,energy
COCCCC(Br)C(N)=O,0
CO[C@H]1CC[C@H](Br)[C@@]1(N)O,28 ± 3
COCCCC(Br)C(=N)O,56 ± 3

isomer,energy
C#C[C@H]1CO[C@H](OO)C1,0
C#CC(=C)CC(O)OO,29 ± 2
C#CC(/C=C\OO)CO,76 ± 2
C#C[C@H]1CO[C@H]([OH+][O-])C1,177 ± 2

isomer,energy
CP(C)(=O)[C@H]1C[C@H](Cl)CO1,0
C=C(Cl)CC(O)P(C)(C)=O,30 ± 3
CP(C)(O)=CCC(Cl)C=O,126 ± 3
CP(C)(O)=C1CC(Cl)CO1,176 ± 3

isomer,energy
C=C[C@H]1CC=CC[C@H]1C,0
C=CC1=CCCCCC1,1 ± 2
C=CC1CCCCC1=C,2 ± 2
C=C[C@H]1CCC(=C)[C@@H]1C,12 ± 2
C=CCC/C(C=C)=C\C,75 ± 2
C=CCCC(C=C)C=C,102 ± 2

isomer,energy
C=C1CCCC1Br,0
CCCC=C=CBr,130 ± 2
C#CC(Br)CCC,131 ± 2
CCCC1C=C1Br,217 ± 2
C1CCC2[Br+][C-]2C1,293 ± 2